Easiest reactions found, calculated (gas phase, no zero-point energy; products apart; machine-learned potential)

CCCOC(=O)OC
→ C=CC.COC(=O)O: activation energy 2.25 ± 0.01 eV, ΔE 0.66 ± 0.01 eV  (loss of propene)
→ CCCOC.O=C=O: activation energy 3.02 ± 0.01 eV, ΔE 0.00 ± 0.01 eV  (loss of carbon dioxide)
→ COC1(O)CCCO1: activation energy 3.74 ± 0.02 eV, ΔE 0.55 ± 0.01 eV
→ CCCOC1(O)CO1: activation energy 3.85 ± 0.01 eV, ΔE 1.66 ± 0.01 eV
→ CC[C@H]1O[C@@]1(O)OC: activation energy 3.91 ± 0.01 eV, ΔE 1.53 ± 0.01 eV
→ CO.O=C1CCCO1: activation energy 4.01 ± 0.01 eV, ΔE 0.64 ± 0.01 eV  (loss of methanol)
→ CO[C@]1(O)OC[C@@H]1C: activation energy 4.01 ± 0.01 eV, ΔE 1.20 ± 0.01 eV
→ C=O.CCCOC=O: activation energy 4.14 ± 0.02 eV, ΔE 1.20 ± 0.01 eV  (loss of formaldehyde)


N#CCCOC(=O)OCC(N)=O
→ C=CC#N.NC(=O)COC(=O)O: activation energy 2.09 ± 0.04 eV, ΔE 0.63 ± 0.04 eV
→ N#CCCOC(=O)OCC(=N)O: activation energy 2.13 ± 0.04 eV, ΔE 0.53 ± 0.04 eV  ([1,3] hydrogen shift)
→ N#CCCOC1(O)NC(=O)CO1: activation energy 2.50 ± 0.04 eV, ΔE 0.43 ± 0.04 eV
→ N#CCCOC1(O)OC=C(N)O1: activation energy 2.63 ± 0.04 eV, ΔE 1.54 ± 0.04 eV
→ N#CCCOC1(O)OCC(=N)O1: activation energy 2.69 ± 0.04 eV, ΔE 1.07 ± 0.04 eV
→ N#CCCO.O=C1COC(=O)N1: activation energy 2.72 ± 0.04 eV, ΔE 0.35 ± 0.04 eV
→ COC(=O)OCCC#N.N=C=O: activation energy 4.06 ± 0.04 eV, ΔE 0.69 ± 0.04 eV  (loss of isocyanic acid)
→ N=C=CCOC(=O)OCC(N)=O: activation energy 4.07 ± 0.04 eV, ΔE 1.06 ± 0.04 eV


CC#CCOC(=O)OC[N+](=O)[O-]
→ C=O.CC#CCOC(=O)ON=O: activation energy 2.32 ± 0.04 eV, ΔE 0.88 ± 0.04 eV  (loss of formaldehyde)
→ CC#CCOC(=O)OCON=O: activation energy 2.66 ± 0.04 eV, ΔE -0.08 ± 0.04 eV  ([1,2] shift of a group)
→ CC#CCOC(=O)O/C=[N+](\[O-])O: activation energy 2.88 ± 0.04 eV, ΔE 0.80 ± 0.04 eV  ([1,3] hydrogen shift)
→ CC#CCOC(=O)O/C=[N+](/[O-])O: activation energy 3.24 ± 0.04 eV, ΔE 0.88 ± 0.04 eV  ([1,3] hydrogen shift)